Reactions found by calculation (electronic energies, gas phase; products in contact; machine-learned potential, ±0.5 kcal/mol)

reactant: C/C(=N/O)[CH:1]1C[OH+:2]1
product: C/C(N=[OH+])=[CH:1]/C[OH:2]
bonds: broken C1–O2
barrier: 15 kcal/mol
reaction energy: +1 kcal/mol

reactant: C/[C:1](=[N:2]/[OH:3])[CH:4]1C[OH+:5]1
product: C[C:1]#[N+:2][CH:4]1C[O:5]1.[OH2:3]
bonds: broken C1–C4, N2–O3, O5–H6; formed N2–C4, O3–H6
barrier: 30 kcal/mol
reaction energy: -36 kcal/mol

reactant: C/C(=N/[OH:1])C1[CH2:2][OH+:3]1
product: CC1=N[OH+:1][CH2:2]C1[OH:3]
bonds: broken C2–O3; formed O1–C2
barrier: 31 kcal/mol
reaction energy: -17 kcal/mol

reactant: C1C(/C([CH3:1])=[N:2]\[OH:3])[OH+:4]1
product: C1C(C2=[NH+:2][CH2:1]2)[O:4]1.[OH2:3]
bonds: broken C1–H5, N2–O3, O4–H6; formed C1–N2, N2–H5, O3–H6
barrier: 37 kcal/mol
reaction energy: -10 kcal/mol

reactant: C/[C:1](=N/O)C1C[OH+:2]1
product: C[C@H:1](N=[OH+])[C@H]1C[O:2]1
bonds: broken O2–H3; formed C1–H3
barrier: 55 kcal/mol
reaction energy: +37 kcal/mol

reactant: C/C(C1C[OH+:2]1)=[N:1]/O
product: C/C(C1C[O:2]1)=[NH+:1]/O
bonds: broken O2–H3; formed N1–H3
barrier: 56 kcal/mol
reaction energy: -16 kcal/mol